Lowest calculated barriers found (gas phase, electronic energies; from a machine-learned potential)

reaction, barrier, reaction energy (kcal/mol)
C1=C[C@@H]2[C@H]1[C@@H]2c1ccncc1 >> C1=CC(c2ccncc2)C=C1  27.7 ± 2.2  -46.1 ± 0.8
C1=C[C@@H]2[C@H]1[C@@H]2c1ccncc1 >> C1=CC2=C[C@H]3C=C[C@H]3[C@H]2C=N1  32.8 ± 0.8  -4.7 ± 0.8
CC#C[C@H]1[C@@H]2C=C[C@H]12 >> CC#CC1C=CC=C1  30.1 ± 2.1  -43.5 ± 0.3
CC#C[C@H]1[C@@H]2C=C[C@H]12 >> CC#C/C=C1\C=CC1  56.6 ± 2.0  -21.4 ± 0.3
CC#C[C@H]1[C@@H]2C=C[C@H]12 >> CC#CC1=CCC=C1  68.8 ± 0.4  -49.7 ± 0.3
ClC[C@H]1[C@H]2C=C[C@H]21 >> ClCC1C=CC=C1  26.9 ± 2.1  -46.4 ± 0.5
ClC[C@H]1[C@H]2C=C[C@H]21 >> Cl/C=C/C1C=CC1  46.1 ± 0.5  -16.5 ± 0.5
ClC[C@H]1[C@H]2C=C[C@H]21 >> Cl/C=C\C1C=CC1  50.0 ± 0.5  -16.8 ± 0.5
ClC[C@H]1[C@H]2C=C[C@H]21 >> ClC/C=C1/C=CC1  59.6 ± 2.1  -19.4 ± 0.5